Calculated reaction path (gas phase, electronic energies; from a machine-learned potential, ±0.7 kcal/mol)

CC[C@]12NC[C@H]1CN[C@H]2C → C=N.CCC1=CCNC1C (retro-[2+2] cycloaddition)

Reactant (Å):
C 2.37 1.17 -0.61
C 1.45 0.07 -1.11
C 0.28 -0.18 -0.17
N 0.77 -0.73 1.14
C 0.15 -2.05 0.83
C -0.55 -1.46 -0.41
C -1.99 -0.99 -0.21
N -2.02 0.42 -0.61
C -0.74 0.99 -0.15
C -0.93 1.66 1.21
H 2.72 0.93 0.39
H 1.85 2.13 -0.57
H 3.23 1.29 -1.27
H 2.01 -0.86 -1.21
H 1.05 0.31 -2.10
H 0.32 -0.29 1.93
H 0.91 -2.79 0.61
H -0.51 -2.44 1.60
H -0.40 -1.97 -1.36
H -2.25 -1.04 0.85
H -2.72 -1.56 -0.76
H -2.04 0.46 -1.62
H -0.43 1.76 -0.86
H -1.39 0.97 1.92
H -1.59 2.52 1.10
H 0.03 1.99 1.62

Transition state (Å), 62.8 kcal/mol above it:
C 2.49 1.00 -0.53
C 1.52 0.04 -1.21
C 0.17 -0.00 -0.59
N 0.25 -1.33 2.16
C 0.11 -2.08 0.94
C -0.54 -1.26 -0.21
C -1.98 -0.77 0.08
N -2.13 0.53 -0.59
C -0.79 1.15 -0.52
C -0.67 1.96 0.77
H 2.62 0.74 0.52
H 2.12 2.03 -0.58
H 3.47 0.97 -1.02
H 1.95 -0.97 -1.20
H 1.43 0.32 -2.27
H -0.68 -1.29 2.60
H 1.10 -2.38 0.61
H -0.50 -2.98 1.09
H -0.55 -1.95 -1.06
H -2.12 -0.63 1.15
H -2.74 -1.46 -0.27
H -2.34 0.35 -1.57
H -0.67 1.83 -1.38
H -0.81 1.32 1.64
H -1.43 2.75 0.78
H 0.32 2.42 0.85

Product (Å), at 13.1 kcal/mol:
C 2.43 0.70 -0.77
C 1.39 -0.01 -1.62
C -0.00 -0.03 -1.06
N -0.07 -1.09 3.16
C 0.41 -1.81 2.23
C -0.74 -1.12 -0.81
C -2.11 -0.73 -0.32
N -2.21 0.71 -0.61
C -0.81 1.21 -0.70
C -0.41 1.81 0.64
H 2.44 0.32 0.25
H 2.24 1.77 -0.72
H 3.43 0.56 -1.19
H 1.70 -1.04 -1.79
H 1.36 0.46 -2.60
H -0.89 -1.52 3.56
H 1.29 -1.47 1.69
H -0.02 -2.77 1.92
H -0.40 -2.14 -0.92
H -2.20 -0.90 0.76
H -2.91 -1.27 -0.81
H -2.62 0.80 -1.53
H -0.76 1.97 -1.48
H -0.46 1.06 1.42
H -1.10 2.62 0.89
H 0.60 2.21 0.62

Bond lengths, start to saddle to product (Å; atoms in order): C3–N4 1.50, 3.06, 4.35; C5–C6 1.54, 1.56, 3.32


CC1[SiH2]CC=CN1C(=O)F → C=C[SiH2]C/C=C\N=C(\O)F

Reactant (Å):
C -0.46 1.91 0.05
C 0.13 0.72 0.81
Si -1.16 -0.59 1.21
C -1.51 -1.32 -0.47
C -0.19 -1.52 -1.17
C 0.97 -0.90 -0.93
N 1.22 0.10 0.03
C 2.45 0.65 0.20
O 2.75 1.55 0.92
F 3.38 0.04 -0.57
H -0.90 1.59 -0.90
H -1.24 2.38 0.64
H 0.31 2.65 -0.16
H 0.59 1.09 1.73
H -0.60 -1.60 2.12
H -2.33 0.06 1.84
H -2.04 -2.27 -0.39
H -2.16 -0.66 -1.04
H -0.16 -2.25 -1.96
H 1.84 -1.16 -1.51

Transition state (Å), 62.9 kcal/mol above it:
C -0.37 2.04 1.12
C -0.18 0.67 1.31
Si -1.44 -0.64 0.83
C -1.13 -1.31 -0.89
C 0.23 -1.94 -0.95
C 1.34 -1.28 -0.61
N 1.29 0.04 -0.11
C 1.76 1.03 -0.77
O 1.67 2.25 -0.45
F 2.39 0.80 -1.93
H -1.27 2.37 0.61
H -0.01 2.71 1.89
H 0.67 2.27 0.30
H 0.53 0.38 2.07
H -1.35 -1.73 1.81
H -2.78 -0.00 0.92
H -1.91 -2.02 -1.16
H -1.20 -0.47 -1.60
H 0.32 -2.97 -1.26
H 2.32 -1.74 -0.66

Product (Å), at 31.4 kcal/mol:
C -1.15 1.59 2.28
C -0.68 0.48 1.70
Si -1.77 -0.73 0.83
C -1.17 -1.02 -0.93
C 0.17 -1.67 -0.91
C 1.34 -1.03 -1.01
N 1.38 0.36 -1.19
C 2.48 0.97 -1.16
O 2.64 2.28 -1.32
F 3.67 0.42 -0.96
H -2.21 1.83 2.27
H -0.50 2.30 2.79
H 1.75 2.64 -1.45
H 0.39 0.30 1.75
H -1.77 -2.04 1.53
H -3.15 -0.19 0.83
H -1.89 -1.65 -1.45
H -1.13 -0.06 -1.44
H 0.21 -2.74 -0.76
H 2.28 -1.57 -0.96

Changing bonds at start, saddle and product (Å; atoms numbered as listed): C1–H13 1.09, 1.35, 4.85; C2–N7 1.47, 2.13, 3.55; O9–H13 2.89, 1.25, 0.96


CC(C)(N)/C(F)=C/Cl → C=C(C)/C(F)=C/Cl.N (loss of ammonia)

Reactant (Å):
C 1.33 0.68 0.10
C -0.10 0.22 0.34
C -0.19 -0.58 1.63
N -0.94 1.42 0.49
C -0.60 -0.64 -0.80
F -1.89 -0.99 -0.65
C 0.07 -1.04 -1.88
Cl -0.65 -2.01 -3.10
H 1.41 1.26 -0.82
H 2.01 -0.17 0.03
H 1.63 1.31 0.93
H 0.44 -1.46 1.58
H -1.21 -0.90 1.82
H 0.13 0.05 2.46
H -1.91 1.15 0.64
H -0.91 1.98 -0.35
H 1.10 -0.79 -2.03

Transition state (Å), 72.2 kcal/mol above it:
C 1.43 0.65 0.19
C 0.05 0.08 0.28
C -0.16 -0.77 1.53
N -0.74 1.41 0.53
C -0.57 -0.56 -0.92
F -1.91 -0.73 -0.83
C 0.08 -0.99 -2.00
Cl -0.71 -1.77 -3.30
H 1.73 0.90 -0.83
H 2.18 0.05 0.69
H 0.30 1.81 0.79
H 0.41 -1.69 1.42
H -1.21 -1.02 1.68
H 0.22 -0.23 2.39
H -1.51 1.38 1.20
H -1.06 1.83 -0.33
H 1.15 -0.88 -2.08

Product (Å), at 14.2 kcal/mol:
C 1.85 0.29 0.01
C 0.73 -0.43 0.13
C 0.21 -0.95 1.44
N -1.91 1.82 1.16
C -0.06 -0.75 -1.06
F -1.39 -0.65 -0.89
C 0.43 -1.15 -2.24
Cl -0.57 -1.49 -3.59
H 2.16 0.69 -0.94
H 2.47 0.49 0.88
H -1.17 2.49 0.99
H 0.03 -2.02 1.38
H -0.73 -0.46 1.70
H 0.93 -0.75 2.23
H -2.76 2.36 1.26
H -2.01 1.28 0.31
H 1.48 -1.29 -2.38

Changing bonds at start, saddle and product (Å; atoms numbered as listed): C1–H11 1.09, 1.73, 3.86; C2–N4 1.47, 1.57, 3.62; N4–H11 2.61, 1.14, 1.01